Computed reactions and their energies (electronic energies, gas phase; products apart; machine-learned potential, ±0.5 kcal/mol)

CC([SiH3])(S)C#CN

| product | reaction energy (kcal/mol) |
|---|---|
| C[C@]1([SiH3])S[C@@H]1[C]N | 5.8 |
| CC(C#CN)[SiH2]S | -27.0 |
| C=C([SiH3])C#CN.S | 17.0 |
| CC([SiH3])=C=C=N.S | 19.0 |
| CC1([SiH3])S/C1=C/N | -13.8 |
| CC(=S)/C([SiH3])=C\N | -36.7 |
| CC([SiH3])(S)C=C=N | -11.4 |